Loss of isocyanic acid, calculated (electronic energies, gas phase; products apart; closed-shell steps only; machine-learned potential, ±3 kJ/mol)

barrier, reaction energy in kJ/mol
CCCC(O)(Cl)OC#N → CC/C=C(/O)Cl.N=C=O: 135, -9
COC(=O)[C@@H]1O[C@H]1C(N)=O → COC(=O)C1[CH-][OH+]1.N=C=O: 333, 346
N=CC(N)(N)CC(=N)O → CC(N)(N)C=N.N=C=O: 358, 19
NC(=O)[C@@H]1O[C@H]1c1ccc(F)cc1 → Fc1ccc(C2CO2)cc1.N=C=O: 432, 83